Calculated barriers for different R in [R]C(C=C)CCC=C (gas phase, no zero-point energy; lowest routes found; ±0.7 kcal/mol)

R = bromo: C=CCCC(Br)C=C → BrC1CC=CCCC1

barrier, reaction energy (kcal/mol)
- carbamoyl  47  -19
- difluoromethyl  48  -20
- aminomethyl  48  -19
- cyanomethyl  49  -20
- trifluoromethyl  49  -19
- hydroxy  49  -20
- allyl  49  -20
- bromo  49  -19
- methoxymethyl  50  -19
- 4-cyanophenyl  50  -19
- methyl  50  -19
- trimethylsilyl  51  -17
- dihydroxyboryl  53  -17